Retro-[4+2] cycloaddition, calculated (gas phase, no zero-point energy; products apart; closed-shell steps only; from a machine-learned potential, ±3 kJ/mol)

(barrier, reaction energy; kJ/mol)
- NCC1=C=C(S)OCO1 → C=O.NCC#CC(=O)S: 72, -41
- CO[C@H]1CC2=N[C@@H]1C(N)=NC2 → C=C1CC(OC)C=N1.N#CN: 104, -66
- CC1=CNO[C@](C)(N)[C@H]1CF → C/C(C=N)=C\CF.CC(N)=O: 119, -109
- NCC1=C=C(S)OCO1 → C=O.NCC(=O)C#CS: 124, -25
- CC1(N)SCOC=C1O → C/C(N)=C(/O)C=O.C=S: 127, 60
- NCC1=COCOC1 → C=C(C=O)CN.C=O: 160, 69
- CC1=C[C@H]2CC[C@]1(CF)OC2 → C=O.CC1=C(CF)CCC=C1: 186, 103
- C1=C[C@H]2CC[C@@H]1CS2 → C1=CCCC=C1.C=S: 195, 165
- BrC1CC=CCO1 → C=CC=C.O=CBr: 205, 96
- CC1=C=C(F)CNC1=O → C=N.CC(=C=O)C#CF: 273, 209